Lowest calculated barriers found (gas phase, electronic energies; relative to separate molecules; closed-shell steps only; from a machine-learned potential, ±0.5 kcal/mol)

C1=COPO1.OCNCS
* OCNCSC1COPO1, Ea = 45.8 kcal/mol, ΔE -22.4 kcal/mol  (addition)
N#CC1(Br)CC1=O
* C=C(C#N)C(=O)Br, Ea = 31.0 kcal/mol, ΔE -34.1 kcal/mol
CCC1=CCNC1
* CC[C@H]1[C@H]2CN[C@@H]12, Ea = 71.9 kcal/mol, ΔE +38.8 kcal/mol